Loss of ethylene: 12 computed examples (gas phase, electronic energies; products apart; closed-shell steps only)

(barrier, reaction energy; kcal/mol)
CCCOCCC | C=C.CCCOC | 88.8 ± 0.3 | 28.5 ± 0.3
C#CC(CC)OC(C)=O | C=C.C=C=COC(C)=O | 60.2 ± 0.4 | 29.2 ± 0.4
C/C=N/C(=S)OCC | C/C=N/C(=O)S.C=C | 45.8 ± 0.6 | 16.1 ± 0.6
C=CC(C)(O)P(C)C | C=C.CC(=O)P(C)C | 86.6 ± 0.6 | 12.6 ± 0.6
C=CN(C=O)CCC | C=C.CCCN=C=O | 99.0 ± 0.6 | 15.4 ± 0.6
CCC([SiH3])=C=O | C=C.O=C=C[SiH3] | 87.0 ± 0.5 | 24.1 ± 0.4
CCC([SiH3])=C=O | C=C.OC#C[SiH3] | 69.1 ± 0.4 | 54.5 ± 0.4
C=C=C=C(CC)N(C)OC | C=C.C=CC#CN(C)OC | 57.0 ± 0.7 | 28.1 ± 0.7
C=C(S)[SiH](OC)SCC | C=C.C=C(S)[SiH](S)OC | 71.2 ± 0.7 | 22.4 ± 0.6
CCN[C@@](C)(Cl)[C@H](Cl)SN | C=C.C[C@](N)(Cl)[C@H](Cl)SN | 77.6 ± 0.7 | 21.3 ± 0.7
CCSNC | C=C.CNS | 59.0 ± 0.5 | 27.1 ± 0.3
C=N/C(CC)=N\C | C=C.CN=C=NC | 59.1 ± 0.5 | 23.9 ± 0.5